[1,3] hydrogen shift, calculated (gas phase, no zero-point energy; closed-shell steps only; from a machine-learned potential, ±3 kJ/mol)

(reaction energy, barrier; kJ/mol)
- NC(=O)CCC(O)Br → N=C(O)CCC(O)Br: 64, 213
- Nc1ccc(C(Br)CCBr)cc1 → N=C1C=CC(C(Br)CCBr)=CC1: 117, 345
- CO[C@@H]1CO[C@@H](P(C)(C)=O)C1 → C=P(C)(O)C1CC(OC)CO1: 160, 249
- O=CC(Br)CCOC(F)(F)F → O/C=C(/Br)CCOC(F)(F)F: 32, 302
- NC(=O)[C@@H]1CO[C@@H](C(=O)OO)C1 → N=C(O)[C@@H]1CO[C@@H](C(=O)OO)C1: 53, 200
- CC1=NCC(=C=S)O1 → C=C1NCC(=C=S)O1: 72, 328
- COC(=O)CCCBr → CO/C(O)=C/CCBr: 108, 325
- CC(=O)OCCCBr → C=C(O)OCCCBr: 113, 315
- CC(=O)NCCCBr → C/C(O)=N\CCCBr: 50, 184
- CC(C=S)CC(O)=C=O → C/C(=C/S)CC(O)=C=O: 0, 265